Loss of formaldehyde: 4 computed examples (electronic energies, gas phase; closed-shell steps only; ±3 kJ/mol)

barrier in kJ/mol
CO/N=C(\F)C(C)(N)OC>>C=O.CON/C(F)=C(/C)N  233
C=C(C)C(F)(CO)C(C)=O>>C=C(C)/C(F)=C(/C)O.C=O  183
CC(C=O)(CO)N=O>>C/C(C=O)=N\O.C=O  117
OCC(O)/C=C/C#CBr>>C=O.OC/C=C/C#CBr  428